Addition, calculated reaction energy and barrier (gas phase, electronic energies; relative to separate molecules; closed-shell steps only; ±3 kJ/mol)

(reaction energy, barrier; kJ/mol)
CCCC(=S)S.Cc1co[nH]on1O>>CCCC(=S)S[C@@H]1ONON(O)[C@H]1C  -114  98
C=CC1CC1=N.C[C@@]1(N)P[C@H]1N>>C[C@H]([C@H]1CC1=N)P1[C@@H](N)[C@]1(C)N  -123  194
NC/C=C/CF.O=C1[C@H]2P[C@@H]12>>NC[C@@H](CCF)OC1=C2P[C@@H]12  +74  228
CC1=[O+]CC=[BH-]1.CCN(C)Cl>>CN(Cl)CCC1(C)[BH-]=CC[OH+]1  +90  318